[4+2] cycloaddition: 10 computed examples (electronic energies, gas phase; relative to separate molecules)

(barrier; kcal/mol)
NSC(N)=C=O.S=C=CC(=S)Br>>NSC1(N)SC(Br)=CC(=S)C1=O  22.1 ± 0.8
C=NNSCC.O=C=C1CC=N1>>CCSNN1CC(=O)C2=NC1C2  24.1 ± 0.9
C/C=C/C(F)=S.C=CC(=C)SN>>C=C(SN)[C@@H]1C[C@H](C)C=C(F)S1  12.8 ± 0.8
C#C/C(Cl)=C\C.CC(C)=CF>>C[C@@H]1C(Cl)=C=CC(C)(C)[C@H]1F  34.6 ± 0.8
C=C(C)/N=C/N.O=CSC#CF>>CC1=NC(N)C(SC=O)=C(F)C1  12.0 ± 0.8
CON=C=S.CSC(=O)C=S>>CO/N=C1/OC(SC)=CSS1  19.8 ± 0.8
C=C/C=C/Cl.N=C1C=NC1=O>>N=C1C2=N[C@@H]1C[C@@H](/C=C/Cl)O2  43.9 ± 0.8
O=c1occoc1=O.OC#CCF>>Oc1oc2occoc=2oc1CF  50.4 ± 1.1
C=C(C)C(=C)C.O=NC#CCO>>CC1=C(C)CC(N=O)=C(CO)C1  14.9 ± 0.9
C/C=C(\O)N=S.CSc1nc(Br)co1>>CSC1=N[C@@]2(Br)[C@@H](O1)SN=C(O)[C@@H]2C  9.8 ± 2.2